Easiest reactions found, calculated (electronic energies, gas phase; reactants and products apart; closed-shell steps only)

Reactant: CCN=C=C1NOC=NO1
Product: CC/N=c1\ocnoc1=N
Reaction energy: -285 ± 3 kJ/mol
Barrier: 36 ± 3 kJ/mol

Reactant: CCN=C=C1NOC=NO1
Product: CC/N=C1\C(=N)ON1C=O
Reaction energy: -245 ± 3 kJ/mol
Barrier: 52 ± 3 kJ/mol

Reactant: CCN=C=C1NOC=NO1
Product: C=C.N#CC1NOC=NO1
Reaction energy: -22 ± 3 kJ/mol
Barrier: 152 ± 3 kJ/mol

Reactant: O=C1[C@H](C(F)(F)F)CC[C@@H]1[N+](=O)[O-]
Product: O=C1C=CCC1C(F)(F)F.O=NO
Reaction energy: 34 ± 4 kJ/mol
Barrier: 196 ± 4 kJ/mol

Reactant: O=C1[C@H](C(F)(F)F)CC[C@@H]1[N+](=O)[O-]
Product: O=C1O[N+]([O-])=CCCC1C(F)(F)F
Reaction energy: 50 ± 4 kJ/mol
Barrier: 205 ± 4 kJ/mol

Reactant: O=C1[C@H](C(F)(F)F)CC[C@@H]1[N+](=O)[O-]
Product: O=C1/C(=[N+](/[O-])O)CCC1C(F)(F)F
Reaction energy: 3 ± 4 kJ/mol
Barrier: 231 ± 4 kJ/mol

Reactant: O=C1[C@H](C(F)(F)F)CC[C@@H]1[N+](=O)[O-]
Product: O=NO[C@H]1CC[C@@H](C(F)(F)F)C1=O
Reaction energy: 1 ± 4 kJ/mol
Barrier: 257 ± 4 kJ/mol

Reactant: C/C(=C/N)CP.N#CSCCF
Product: CC(C=N)(CP)C(=N)SCCF
Reaction energy: -55 ± 4 kJ/mol
Barrier: 89 ± 4 kJ/mol

Reactant: C/C(=C/N)CP.N#CSCCF
Product: C=C(CP)C(N)/N=C/SCCF
Reaction energy: -19 ± 4 kJ/mol
Barrier: 157 ± 4 kJ/mol

Reactant: C/C(=C/N)CP.N#CSCCF
Product: C=C(CP)C(N)C(=N)SCCF
Reaction energy: -46 ± 4 kJ/mol
Barrier: 174 ± 4 kJ/mol

Reactant: C/C(=C/N)CP.N#CSCCF
Product: C/C(=C/N)CPC(=N)SCCF
Reaction energy: -75 ± 4 kJ/mol
Barrier: 200 ± 4 kJ/mol

Reactant: C/C(=C/N)CP.N#CSCCF
Product: C/C(=C/N)CP/N=C/SCCF
Reaction energy: -78 ± 4 kJ/mol
Barrier: 288 ± 4 kJ/mol

Reactant: O=C1[C@@H](CCl)CC[C@@H]1OC(F)(F)F
Product: C=C1CCC(OC(F)(F)F)C1=O.Cl
Reaction energy: 70 ± 4 kJ/mol
Barrier: 252 ± 4 kJ/mol

Reactant: O=C1[C@@H](CCl)CC[C@@H]1OC(F)(F)F
Product: OC1=C(OC(F)(F)F)CCC1CCl
Reaction energy: 33 ± 4 kJ/mol
Barrier: 334 ± 4 kJ/mol

Reactant: O=C1[C@@H](CCl)CC[C@@H]1OC(F)(F)F
Product: O=C=C(CCCCCl)OC(F)(F)F
Reaction energy: 129 ± 4 kJ/mol
Barrier: 357 ± 4 kJ/mol

Reactant: O=C1[C@@H](CCl)CC[C@@H]1OC(F)(F)F
Product: O=CC(C/C=C/CCl)OC(F)(F)F
Reaction energy: 99 ± 4 kJ/mol
Barrier: 362 ± 4 kJ/mol

Reactant: O=C1[C@@H](CCl)CC[C@@H]1OC(F)(F)F
Product: O=C=C(CCl)CCCOC(F)(F)F
Reaction energy: 81 ± 4 kJ/mol
Barrier: 373 ± 4 kJ/mol

Reactant: O=C1[C@@H](CCl)CC[C@@H]1OC(F)(F)F
Product: C=CC(OC(F)(F)F)/C(O)=C/CCl
Reaction energy: 113 ± 4 kJ/mol
Barrier: 374 ± 9 kJ/mol

Reactant: O=C1[C@@H](CCl)CC[C@@H]1OC(F)(F)F
Product: FC(F)(F)O[C@H]1CC[C@@H]1CCl.[C-]#[O+]
Reaction energy: 83 ± 4 kJ/mol
Barrier: 374 ± 9 kJ/mol

Reactant: C=CCB(C)[C@@H](C)[C@@H](C)O
Product: C/C=C\C.C=CCB(C)O
Reaction energy: -94 ± 3 kJ/mol
Barrier: 69 ± 3 kJ/mol

Reactant: C=CCB(C)[C@@H](C)[C@@H](C)O
Product: C=CCB(C)CC(O)CC
Reaction energy: -6 ± 3 kJ/mol
Barrier: 340 ± 3 kJ/mol

Reactant: C=CCB(C)[C@@H](C)[C@@H](C)O
Product: C=CCB(C)CC.CC=O
Reaction energy: 53 ± 3 kJ/mol
Barrier: 345 ± 3 kJ/mol

Reactant: CC1(C)CC(Cl)C(S)=N1
Product: CC1(C)CC(Cl)C(=S)N1
Reaction energy: -39 ± 3 kJ/mol
Barrier: 135 ± 3 kJ/mol

Reactant: CC1(C)CC(Cl)C(S)=N1
Product: CC1(C)C=CC(S)=N1.Cl
Reaction energy: 59 ± 3 kJ/mol
Barrier: 235 ± 3 kJ/mol

Reactant: CC1(C)CC(Cl)C(S)=N1
Product: CC(C)(CCCl)N=C=S
Reaction energy: 0 ± 3 kJ/mol
Barrier: 319 ± 3 kJ/mol

Reactant: CC1(C)CC(Cl)C(S)=N1
Product: C.CC1=NC(S)=C(Cl)C1
Reaction energy: 85 ± 3 kJ/mol
Barrier: 322 ± 3 kJ/mol

Reactant: N#CCC1CCCC1=O
Product: N#CCC1CCC=C1O
Reaction energy: 46 ± 3 kJ/mol
Barrier: 325 ± 3 kJ/mol

Reactant: N#CCC1CCCC1=O
Product: N=C1CC2CCC=C2O1
Reaction energy: 62 ± 3 kJ/mol
Barrier: 335 ± 3 kJ/mol

Reactant: N#CCC1CCCC1=O
Product: N#CCCCCC=C=O
Reaction energy: 96 ± 3 kJ/mol
Barrier: 364 ± 3 kJ/mol

Reactant: N#CCC1CCCC1=O
Product: CCCC(=C=O)CC#N
Reaction energy: 104 ± 3 kJ/mol
Barrier: 368 ± 3 kJ/mol

Reactant: N#CCC1CCCC1=O
Product: N=C1CC12CCCC2=O
Reaction energy: 156 ± 3 kJ/mol
Barrier: 387 ± 9 kJ/mol

Reactant: N#CCC1CCCC1=O
Product: C=CC(CC#N)C(=C)O
Reaction energy: 123 ± 3 kJ/mol
Barrier: 396 ± 9 kJ/mol

Reactant: N#CCC1CCCC1=O
Product: N=C=CC1CCCC1=O
Reaction energy: 115 ± 3 kJ/mol
Barrier: 396 ± 3 kJ/mol

Reactant: N#CCC1CCCC1=O
Product: C=CC/C(O)=C\CC#N
Reaction energy: 130 ± 3 kJ/mol
Barrier: 403 ± 9 kJ/mol

Reactant: N#CCC1CCCC1=O
Product: N=C1C[C@@H]2CC[C@H]1C2=O
Reaction energy: 47 ± 3 kJ/mol
Barrier: 408 ± 3 kJ/mol

Reactant: N#CCC1CCCC1=O
Product: N=C1C[C@@H]2C[C@H]1CC2=O
Reaction energy: 25 ± 3 kJ/mol
Barrier: 416 ± 3 kJ/mol

Reactant: N#CCC1CCCC1=O
Product: N=C1C[C@@H]2C(=O)CC[C@H]12
Reaction energy: 92 ± 3 kJ/mol
Barrier: 436 ± 3 kJ/mol

Reactant: CC[C@@H]1CC[C@@H](C2CCC2)C1=O
Product: CCC1CCC(C2CCC2)=C1O
Reaction energy: 44 ± 2 kJ/mol
Barrier: 318 ± 2 kJ/mol

Reactant: CC[C@@H]1CC[C@@H](C2CCC2)C1=O
Product: CC/C=C/CC(C=O)C1CCC1
Reaction energy: 101 ± 2 kJ/mol
Barrier: 390 ± 2 kJ/mol

Reactant: C[Si](C)(CO)C/C=C/Cl
Product: C[Si]1(C)COC(CCl)C1
Reaction energy: -42 ± 3 kJ/mol
Barrier: 235 ± 3 kJ/mol

Reactant: C[Si](C)(CO)C/C=C/Cl
Product: C[Si]1(C)CCC(Cl)OC1
Reaction energy: -62 ± 3 kJ/mol
Barrier: 282 ± 3 kJ/mol

Reactant: CC[C@@H](O)[C@@](C)(CCl)SC
Product: CC/C(O)=C(/C)CCl.CS
Reaction energy: 70 ± 3 kJ/mol
Barrier: 273 ± 3 kJ/mol

Reactant: CC[C@@H](O)[C@@](C)(CCl)SC
Product: C=C(CCl)C(O)CC.CS
Reaction energy: 94 ± 3 kJ/mol
Barrier: 292 ± 9 kJ/mol

Reactant: CC[C@@H](O)[C@@](C)(CCl)SC
Product: C/C=C\C(C)(CCl)SC.O
Reaction energy: 59 ± 3 kJ/mol
Barrier: 326 ± 3 kJ/mol

Reactant: CC[C@@H](O)[C@@](C)(CCl)SC
Product: CCC=O.CSC(C)CCl
Reaction energy: 50 ± 3 kJ/mol
Barrier: 375 ± 3 kJ/mol

Reactant: CC[C@@H](O)[C@@](C)(CCl)SC
Product: CC.CSC(C)(C=O)CCl
Reaction energy: 59 ± 3 kJ/mol
Barrier: 394 ± 3 kJ/mol

Reactant: CC[C@@H](O)[C@@](C)(CCl)SC
Product: CC[C@@H](O)[C@@H](CCl)CSC
Reaction energy: 4 ± 3 kJ/mol
Barrier: 401 ± 3 kJ/mol

Reactant: CC(=O)O[C@@H]1CC[C@@H](C2CC2)C1=O
Product: C[C@]1(O)OC2=C(O1)[C@H](C1CC1)CC2
Reaction energy: 103 ± 2 kJ/mol
Barrier: 207 ± 2 kJ/mol

Reactant: CC(=O)O[C@@H]1CC[C@@H](C2CC2)C1=O
Product: C=C(OC(C)=O)C(=O)C(C)C1CC1
Reaction energy: 65 ± 2 kJ/mol
Barrier: 380 ± 9 kJ/mol

Reactant: C[Si](C)(Cl)CCC(=O)O
Product: C[Si]1(C)CCC(O)(Cl)O1
Reaction energy: 59 ± 3 kJ/mol
Barrier: 145 ± 3 kJ/mol

Reactant: C[Si](C)(Cl)CCC(=O)O
Product: C[Si](C)(Cl)OC1(O)CC1
Reaction energy: 52 ± 3 kJ/mol
Barrier: 250 ± 3 kJ/mol

Reactant: C[Si](C)(Cl)CCC(=O)O
Product: C[Si](C)(Cl)CC=C(O)O
Reaction energy: 102 ± 3 kJ/mol
Barrier: 312 ± 3 kJ/mol

Reactant: C[Si](C)(Cl)CCC(=O)O
Product: CC[Si](C)(C)Cl.O=C=O
Reaction energy: -17 ± 3 kJ/mol
Barrier: 326 ± 3 kJ/mol

Reactant: C[Si](C)(Cl)CCC(=O)O
Product: C[Si](C)(Cl)CC=C=O.O
Reaction energy: 161 ± 3 kJ/mol
Barrier: 341 ± 3 kJ/mol

Reactant: C[Si](C)(Cl)CCC(=O)O
Product: C[Si]1(Cl)CCC(=O)C1.O
Reaction energy: 86 ± 3 kJ/mol
Barrier: 344 ± 3 kJ/mol

Reactant: C[Si](C)(Cl)CCC(=O)O
Product: C[Si]1(Cl)CCC(O)(O)C1
Reaction energy: 59 ± 3 kJ/mol
Barrier: 346 ± 3 kJ/mol